Loss of formic acid, calculated (gas phase, no zero-point energy; products apart, ions in contact; closed-shell steps only)

(reaction energy, barrier; eV)
CCNOOCO → CCNO.O=CO: -2.50 ± 0.02, 0.60 ± 0.09
O=COC(P)C=C=S → O=CO.P=CC=C=S: 0.24 ± 0.02, 1.64 ± 0.03
O=COC(P)C=C=S → O=CO.PC=C=C=S: 0.86 ± 0.02, 1.80 ± 0.02
CN(O)C(C)(N)C=O → C/N=C(\C)N.O=CO: -1.66 ± 0.02, 2.19 ± 0.03
C[C@H]1CCNO[C@@H]1O → CC1CCN1.O=CO: -0.48 ± 0.03, 2.73 ± 0.09
COC(O)O/C=N/N → CN(N)C=O.O=CO: -0.86 ± 0.02, 3.00 ± 0.02
C/C(O)=[NH+]/CC(=O)O → C=[NH+]C(C)=O.O=CO: 1.30 ± 0.02, 3.24 ± 0.02